Loss of methane, calculated (gas phase, electronic energies; products apart; closed-shell steps only; ±2 kJ/mol)

barrier, reaction energy in kJ/mol
CCC1(C)CCC(F)=N1 | C.CCC1=NC(F)=CC1 | 331 | 94
CC1(F)OPOP1 | C.FC1=POPO1 | 414 | 101
COCC(C)(CO)OC | C.CC1(CO)COCO1 | 424 | -30
CC[C@H](O)[C@@](C)(N)O | C.CCC(O)C(N)=O | 334 | -12